Calculated relative energies of isomers, kJ/mol (gas phase, no zero-point energy; best shapes found; ±2 kJ/mol)

isomer,energy
C[C@H](N)[C@H](C#N)[SiH2]O,0
CC(N)C(=C=N)[SiH2]O,86
CC1NC(N)=C1[SiH2]O,103
C[C@H](N)[C@H](C#[NH+])[SiH2][O-],245